Isomers, calculated energies in kcal/mol (electronic energies, gas phase; best shapes found; machine-learned potential)

CN1NCNNS1 < C/N=N/SN(C)N < C=NNSN(C)N
0.0, 0.7 ± 0.5, 1.5 ± 0.5

---

CN/C=C\C(=O)NC < C/N=C(O)/C=C/NC < CNC=C=C(O)NC < CNC([O-])=C=C[NH2+]C
0.0, 18.8 ± 0.6, 48.7 ± 0.6, 60.9 ± 0.6

---

C/C(F)=N/CC(C)CO < C[C@@]1(CO)CN[C@]1(C)F < CN1[C@](C)(F)[C@]1(C)CO
0.0, 6.5 ± 0.6, 20.7 ± 0.6

---

CC[C@@H]1CC[C@H](C#N)C1=O < CCOC1=CCCC1C#N < C=C/C=C(\C=C=N)OCC
0.0, 16.9 ± 0.7, 55.4 ± 0.7

---

NCCC(=O)/C=C(\O)c1ccco1 < NCC/C(O)=C/C(=O)c1ccco1 < O=C1CCN[C@@H]1[C@H](O)c1ccco1
0.0, 0.9 ± 0.9, 9.9 ± 0.9

---

O=C(/C=C\O)Cc1ccco1 < O=C/C=C(\O)Cc1ccco1 < O=CC/C(O)=C\c1ccco1 < C=C1OC=C[C@@H]1[C@@H](O)C=C=O
0.0, 1.2 ± 0.4, 10.8 ± 0.4, 32.9 ± 0.5